Computed reactions and their energies (gas phase, no zero-point energy; reactants and products apart; closed-shell steps only; ±0.8 kcal/mol)

**CC(P)CCN.N/C=C(/N)Br**

| product | reaction energy (kcal/mol) | kind |
|---|---|---|
| CCCCN.N/C=C(\Br)NP | -5.8 |  |